Computed reactant, transition state and product (electronic energies, gas phase; ±0.7 kcal/mol)

CC1(C)[S+]2C[BH-]2CC1(O)Br → Br.CC1(C)C(=O)C[BH-]2C[S+]21 (loss of hydrogen bromide)

Start (Å)
C 0.55 0.35 2.15
C -0.07 0.09 0.78
C -1.59 0.09 0.89
S 0.56 -1.57 0.25
C -0.53 -2.02 -1.16
B 0.49 -1.02 -1.77
C 0.14 0.55 -1.70
C 0.47 1.04 -0.30
O 1.83 1.17 -0.10
Br -0.34 2.87 -0.04
H 0.36 1.38 2.43
H 0.11 -0.32 2.88
H 1.63 0.19 2.13
H -2.08 0.07 -0.08
H -1.92 -0.77 1.47
H -1.90 1.00 1.41
H -0.40 -3.08 -1.32
H -1.57 -1.77 -0.95
H 1.43 -1.44 -2.37
H -0.92 0.72 -1.90
H 0.70 1.14 -2.42
H 2.22 1.56 -0.89

Saddle point (Å), 24 kcal/mol above the start
C 0.64 0.18 2.15
C -0.03 -0.08 0.82
C -1.54 0.09 0.92
S 0.51 -1.77 0.28
C -0.51 -2.09 -1.21
B 0.47 -1.06 -1.83
C 0.10 0.51 -1.66
C 0.56 0.74 -0.30
O 1.66 1.36 -0.03
Br -0.16 3.53 -0.55
H 0.50 1.23 2.42
H 0.20 -0.45 2.92
H 1.71 -0.01 2.11
H -2.06 -0.11 -0.01
H -1.92 -0.58 1.69
H -1.75 1.12 1.20
H -0.34 -3.13 -1.44
H -1.56 -1.87 -1.03
H 1.46 -1.40 -2.38
H -0.98 0.65 -1.74
H 0.61 1.16 -2.36
H 1.60 2.22 -0.55

Product (Å), 2 kcal/mol from the start
C 0.75 -0.07 2.20
C -0.00 -0.24 0.89
C -1.51 -0.15 1.12
S 0.54 -1.85 0.21
C -0.56 -2.11 -1.24
B 0.44 -1.07 -1.82
C 0.14 0.48 -1.57
C 0.44 0.81 -0.14
O 1.02 1.82 0.23
Br 0.65 4.39 -1.81
H 0.58 0.93 2.59
H 0.41 -0.81 2.93
H 1.82 -0.19 2.06
H -2.07 -0.21 0.19
H -1.83 -0.96 1.77
H -1.73 0.80 1.60
H -0.45 -3.15 -1.52
H -1.59 -1.86 -1.00
H 1.38 -1.44 -2.45
H -0.92 0.68 -1.74
H 0.71 1.15 -2.21
H 0.97 3.31 -0.91

Bond lengths, start to saddle to product (Å; atoms in order): C8–Br10 2.02, 2.89, 3.95; O9–H22 0.96, 1.01, 1.88; Br10–H22 3.00, 2.19, 1.43


C=CC(O)(COC)ON → C=CC(=O)COC.NO

Start (Å)
C 2.11 1.10 -1.11
C 0.91 1.04 -0.54
C 0.51 0.02 0.48
O 1.67 -0.60 0.98
C -0.40 -1.05 -0.12
O -1.50 -0.45 -0.74
C -2.34 -1.41 -1.33
O -0.24 0.58 1.53
N 0.42 1.74 2.04
H 2.32 1.85 -1.86
H 2.90 0.43 -0.82
H 0.11 1.71 -0.83
H 1.39 -1.26 1.62
H -0.74 -1.71 0.69
H 0.19 -1.63 -0.83
H -3.16 -0.88 -1.80
H -1.81 -2.00 -2.08
H -2.74 -2.09 -0.57
H 0.78 1.46 2.95
H -0.35 2.37 2.23

Saddle point (Å), 42 kcal/mol above the start
C 2.40 1.17 -0.64
C 1.11 0.85 -0.51
C 0.71 -0.38 0.20
O 1.59 -1.06 0.89
C -0.41 -1.19 -0.39
O -1.39 -0.35 -0.95
C -2.46 -1.10 -1.48
O 0.01 0.18 1.73
N 0.01 1.58 2.00
H 2.71 2.04 -1.18
H 3.15 0.53 -0.20
H 0.32 1.45 -0.95
H 1.00 -0.45 1.85
H -0.82 -1.83 0.39
H 0.04 -1.84 -1.16
H -3.18 -0.39 -1.89
H -2.12 -1.77 -2.27
H -2.95 -1.69 -0.70
H 0.94 1.81 2.33
H -0.62 1.67 2.79

Product (Å), 5 kcal/mol from the start
C 2.61 1.68 -0.87
C 1.43 1.12 -1.14
C 0.85 0.12 -0.21
O 1.41 -0.21 0.82
C -0.48 -0.52 -0.56
O -1.04 0.07 -1.71
C -2.28 -0.52 -2.02
O -0.42 -1.47 2.59
N -0.42 -0.54 3.67
H 3.06 2.39 -1.54
H 3.14 1.42 0.04
H 0.87 1.34 -2.04
H 0.35 -1.25 2.05
H -1.14 -0.42 0.31
H -0.30 -1.59 -0.71
H -2.67 -0.01 -2.89
H -2.16 -1.58 -2.24
H -2.98 -0.42 -1.19
H -0.22 0.37 3.27
H 0.39 -0.77 4.24

Bond lengths, start to saddle to product (Å; atoms in order): C3–O8 1.41, 1.77, 3.47; O4–H13 0.96, 1.28, 1.92; O8–H13 2.46, 1.18, 0.97